Calculated reaction path (gas phase, electronic energies; machine-learned potential, ±0.4 kcal/mol)

BrC1=NCC1 → C=C.N#CBr (retro-[2+2] cycloaddition)

9
reactant, positions in Å
Br 2.6 0.3 1.2
C 0.9 0.3 0.6
N -0.1 0.9 1.1
C -1.0 0.4 0.0
C 0.2 -0.4 -0.6
H -1.4 1.1 -0.6
H -1.8 -0.3 0.4
H 0.6 -0.1 -1.5
H 0.2 -1.5 -0.5

9
transition state, 57.1 kcal/mol above the reactant
Br 2.2 1.3 0.4
C 0.5 -0.0 0.8
N -0.0 -0.3 1.8
C -0.8 0.5 -0.2
C 0.1 -0.5 -0.7
H -0.6 1.5 -0.4
H -1.8 0.2 0.3
H 0.8 -0.3 -1.4
H -0.3 -1.6 -0.6

9
product, 9.8 kcal/mol relative to the reactant
Br 1.9 1.7 1.6
C 1.1 0.2 2.1
N 0.6 -0.8 2.4
C -0.9 0.5 -0.9
C -0.3 -0.6 -1.1
H -1.0 1.2 -1.7
H -1.3 0.8 0.1
H 0.1 -0.9 -2.1
H -0.1 -1.4 -0.3

Bond lengths, start to saddle to product (Å; atoms in order): C2–C5 1.50, 1.59, 3.55; N3–C4 1.51, 2.30, 3.83